Calculated barriers (gas phase, no zero-point energy; relative to separate molecules; machine-learned potential)

{"reactant": "C1SP2C[SiH]12.C=C(N)OC=N", "reactions_kcal_mol": [{"product": "C=C(N)O/C=N\\[SiH]1CPSC1", "barrier": 5.9, "error": 0.8}, {"product": "C=C(CP1SC[SiH]1N)OC=N", "barrier": 45.5, "error": 0.8}]}

{"reactant": "C[Si](C)(C)C(O)/C=C\\C(=O)[SiH3]", "reactions_kcal_mol": [{"product": "C[Si](C)(C)O/C([SiH3])=C\\C=C\\O", "barrier": 15.1, "error": 0.8, "type": "[1,5] shift of a group"}, {"product": "C[Si](C)(C)/C(O)=C\\C=C(/O)[SiH3]", "barrier": 21.8, "error": 0.8, "type": "[1,5] hydrogen shift"}, {"product": "C[Si](C)(C)C(O)/C=C\\C(O)=[SiH2]", "barrier": 59.0, "error": 0.8, "type": "[1,3] hydrogen shift"}]}

{"reactant": "CNCCC/N=C\\F", "reactions_kcal_mol": [{"product": "CN1CCCNC1F", "barrier": 46.8, "error": 0.6}, {"product": "F.[C-]#[N+]CCCNC", "barrier": 50.8, "error": 0.6, "type": "loss of hydrogen fluoride"}, {"product": "C=NCC/C=N/C.F", "barrier": 56.7, "error": 0.6, "type": "loss of hydrogen fluoride"}, {"product": "C=C.C=NC(F)NC", "barrier": 69.6, "error": 0.6, "type": "loss of ethylene"}, {"product": "C#N.CNCCCF", "barrier": 83.7, "error": 0.6, "type": "loss of hydrogen cyanide"}, {"product": "CN[C@@H]1CCN[C@@H]1F", "barrier": 95.5, "error": 0.6}]}

{"reactant": "C=CCC(O)/C=C\\C=O", "reactions_kcal_mol": [{"product": "C=CC[C@@H]1O[C@H]1/C=C\\O", "barrier": 33.5, "error": 0.4}, {"product": "C=CC/C(O)=C\\C=C/O", "barrier": 34.6, "error": 0.4, "type": "[1,5] hydrogen shift"}, {"product": "C=CC[C@@H]1C=C[C@@H](O)O1", "barrier": 39.8, "error": 0.4}, {"product": "C=CC.O=C/C=C\\C=O", "barrier": 43.3, "error": 0.4, "type": "loss of propene"}, {"product": "C=CCC(C=O)/C=C/O", "barrier": 43.9, "error": 0.4, "type": "[3,3] sigmatropic shift"}, {"product": "C=C[C@@H]1[C@H](O)[C@H]1/C=C\\O", "barrier": 54.0, "error": 2.0}]}